Calculated reactions, lowest barriers found (gas phase, no zero-point energy; products apart, ions in contact; closed-shell steps only)

From C=C(Cl)C(C)N(C)N
1. C/C(Cl)=C(/C)N(C)N; activation energy 281 ± 2 kJ/mol; energy change -9 ± 2 kJ/mol
2. C=C=C(C)N(C)N.Cl; activation energy 299 ± 2 kJ/mol; energy change 113 ± 2 kJ/mol
3. C#CC(C)[NH+](C)N.[Cl-]; activation energy 310 ± 2 kJ/mol; energy change 82 ± 2 kJ/mol
From CC1(C)C=C(CO)C(O)NC1
1. CC(C)(/C=C(\C=O)CO)CN; activation energy 152 ± 3 kJ/mol; energy change 55 ± 3 kJ/mol
2. CC1(C)C=C(CO)C=NC1.O; activation energy 205 ± 3 kJ/mol; energy change 44 ± 3 kJ/mol
3. C=N.CC(C)=C/C(=C/O)CO; activation energy 271 ± 3 kJ/mol; energy change 167 ± 3 kJ/mol
4. CC1(C)CN[C@@H]2O[C@]2(CO)C1; activation energy 306 ± 3 kJ/mol; energy change 48 ± 3 kJ/mol
5. CC1(C)CN[C@@H](O)[C@H](C=O)C1; activation energy 307 ± 3 kJ/mol; energy change -39 ± 3 kJ/mol
6. C.CC1=CC(CO)=C(O)NC1; activation energy 355 ± 3 kJ/mol; energy change 48 ± 3 kJ/mol
7. C=O.CC1(C)C=CC(O)NC1; activation energy 383 ± 3 kJ/mol; energy change 95 ± 3 kJ/mol
8. CC(C)(/C=C/CO)C/N=C\O; activation energy 390 ± 3 kJ/mol; energy change 54 ± 3 kJ/mol
9. C=NC(O)/C(=C\C(C)C)CO; activation energy 454 ± 3 kJ/mol; energy change 104 ± 3 kJ/mol
From O=C(F)[C@@]12N[C@@H]1CO2
1. [O-]/C(F)=C1\[NH+]=CCO1; activation energy 127 ± 9 kJ/mol; energy change -35 ± 3 kJ/mol
2. [O-]/C(F)=C1/[NH+]=CCO1; activation energy 152 ± 9 kJ/mol; energy change -33 ± 3 kJ/mol
3. O=C(F)C1=NC1CO; activation energy 233 ± 2 kJ/mol; energy change -15 ± 2 kJ/mol
4. O=C(F)C(=O)C1CN1; activation energy 262 ± 9 kJ/mol; energy change -100 ± 2 kJ/mol
From CB1C[C@@H](C)[C@]1(C)[C@@H](C)CN
1. C=C([C@H](C)CBC)[C@@H](C)CN; activation energy 107 ± 3 kJ/mol; energy change 7 ± 3 kJ/mol
2. CBC/C(C)=C(\C)C(C)CN; activation energy 163 ± 3 kJ/mol; energy change 1 ± 3 kJ/mol
3. CB[C@@H]1[C@@H](C)[C@]1(C)[C@@H](C)CN; activation energy 230 ± 3 kJ/mol; energy change 8 ± 3 kJ/mol
4. C=N.CC[C@]1(C)B(C)C[C@H]1C; activation energy 432 ± 3 kJ/mol; energy change 90 ± 3 kJ/mol